BrC1CO1 with 5 partners: lowest calculated barriers found (gas phase, no zero-point energy; reactants and products apart; closed-shell steps only; machine-learned potential)

hydrazoic acid: Br.[N-]=[N+]=NCC=O, barrier 32.5 ± 0.5 kcal/mol, ΔE -20.3 ± 0.5 kcal/mol
hydrogen chloride: OCC(Cl)Br, barrier 34.1 ± 0.4 kcal/mol, ΔE -29.9 ± 0.3 kcal/mol
hydrogen fluoride: OC(Br)CF, barrier 42.2 ± 0.4 kcal/mol, ΔE -27.9 ± 0.3 kcal/mol
phenol: OCC(Br)Oc1ccccc1, barrier 45.6 ± 0.8 kcal/mol, ΔE -30.8 ± 0.8 kcal/mol
1-methoxybutadiene: C/C=C\[C@H](OC)[C@H]1O[C@@H]1Br, barrier 56.7 ± 0.7 kcal/mol, ΔE -22.3 ± 0.7 kcal/mol